Calculated reaction energies (gas phase, no zero-point energy; reactants and products apart)

reaction, reaction energy (kJ/mol)
C[C@H](N=S)[C@@H](C=O)CF>>CC1NSOC=C1CF  -65 ± 9
C[C@H](N=S)[C@@H](C=O)CF>>C/C=N/S.O=C/C=C/F  14 ± 9
C[C@H](N=S)[C@@H](C=O)CF>>C=C(C=O)C(C)N=S.F  41 ± 9
CC(C)CN=C=S.P>>CC(C)C/N=C(\P)S  -10 ± 2
CC(C)CN=C=S.P>>CC(C)CNC(P)=S  -61 ± 2
CC(C)CN=C=S.P>>CC(C)CN(P)C=S  -59 ± 2
CC(C)CN=C=S.P>>CC(C)C/N=C/SP  -42 ± 2
CC1=NC1=N.CC1C=C(Br)C1>>C[C@H]1C[C@]2(Br)NC3=N[C@]3(C)[C@H]12  -76 ± 3
CC1=NC1=N.CC1C=C(Br)C1>>C[C@H]1C=C(Br)[C@@H]1N1C(=N)[C@@H]1C  -86 ± 3
CC1=NC1=N.CC1C=C(Br)C1>>CC1=N[C@H]2[C@H](C)C[C@@]2(Br)C1=N  -304 ± 3
CC1=NC1=N.CC1C=C(Br)C1>>CC1=N[C@]1(N)[C@@H]1C(Br)=C[C@H]1C  -114 ± 3
CC1=NC1=N.CC1C=C(Br)C1>>CC1=C[C@](Br)(N[C@@H]2N=C2C)C1  -102 ± 3